Ring opening: 12 computed examples (gas phase, no zero-point energy; closed-shell steps only)

barrier in kcal/mol
COn1nc[nH]o[nH]1 → CO/[N+](=N/C=N)N[O-]: 5.2 ± 0.6
C#C[C@@](C)(O)C1=C[C@](C)(O)O1 → C#CC(C)(O)C(=O)/C=C(\C)O: 13.4 ± 0.4
C=CN1CN2OOC2O1 → C=CN1C[N+](=O)C([O-])O1: 14.6 ± 2.1
NC1NN2ON12 → NC1[N-]ON=[NH+]1: 20.7 ± 2.1
C[C@@H](C=N)[C@@]1(O)C(=C=S)N1C → CC(C=N)/C(O)=[N+](/C)C#C[S-]: 21.7 ± 0.8
CC1=CC(C)N1OCS → C/C=C\C(C)=N\OCS: 21.8 ± 0.6
C[C@@H]1O[C@@H]1N=S → C/C=[O+]/C=N\[S-]: 28.4 ± 2.0
C/N=C(\CS)C1CN=N1 → C=N/N=C/C(CS)=N/C: 31.6 ± 0.6
CSCC1(O)CC=C1C → C=C/C(C)=C(/O)CSC: 32.3 ± 0.6
CSCC1(O)CC=C1C → C=C/C(C)=C(\O)CSC: 43.7 ± 0.6
CC1(C)C=NC(Cl)=CC1Cl → CC(C)=C/N=C(Cl)\C=C/Cl: 63.1 ± 0.7
Cc1cc(C)c(=S)oc1C → CC(=O)/C(C)=C/C(C)=C=S: 75.2 ± 2.1